Calculated relative energies of isomers, kcal/mol (gas phase, no zero-point energy; best shapes found; machine-learned potential, ±0.6 kcal/mol)

C=C1NC(Cl)C(=O)O1  0.0
C#CNC(Cl)C(=O)O  29.2
C#CNC(Cl)=C(O)O  52.0
N=C=CO/C(O)=C\Cl  57.6

---

O=C(O)C(N[N+](=O)[O-])C(F)F  0.0
O=C(O)C(/N=[N+](\[O-])O)C(F)F  9.2
N=[N+]([O-])OC(C(=O)O)C(F)F  15.4

---

C=C/C(NC(C)F)=[N+](/C)[S-]  0.0
C=C/C(=N\C(C)F)N(C)S  1.7
C=C=C(NC(C)F)N(C)S  20.5

---

NC(O)C(=O)O  0.0
NC1OC1(O)O  29.4
OC1NC1(O)O  36.1

---

C=CN(CC#N)CNN  0.0
C=CN1CC1/N=C/NN  15.7
C=C=NC/C=N/CNN  20.6
C=C1[N-]CC=[N+]1CNN  28.7

---

CCC/C=N/C(OC)C(=O)O  0.0
COC(NC1CCC1)C(=O)O  9.3
COC(O)(O)/C=N/C1CCC1  18.5

---

NCC(N)C(=O)O  0.0
NCC(N)=C(O)O  20.6
N[CH-]C([NH3+])C(=O)O  66.1

---

C[Si](C)(C)O/C(O)=C/N  0.0
C[Si](C)(C)C(N)C(=O)O  3.5
C[Si](C)(C)C(N)=C(O)O  22.7
[CH2-][Si](C)(C)[NH2+]CC(=O)O  45.3

---

CC1NCCP1C  0.0
C/C=N/CP(C)C  9.2
C/N=C(/C)P(C)C  11.0
C=NC(C)P(C)C  12.1

---

CC(=O)C(NC(C)(C)C)C(=O)O  0.0
CC(C)(C)N/C(=C/CO)C(=O)O  13.7
CC(C)(C)N[C@@H](C(=O)O)[C@@H]1CO1  28.8